Computed reactions and their energies (electronic energies, gas phase; products apart; closed-shell steps only; ±0.6 kcal/mol)

C=[C:1]1[C@@H](F)C[C@H:2]1[BH:3]C>>C=[C:1]1C(F)C[CH2:2][B:3]1C
broken C1–C2, B3–H4; formed C1–B3, C2–H4
ΔE = -32.1 kcal/mol

C=[C:1]1[C@@H](F)C[C@H:2]1[BH:3][CH3:4]>>C=[C:1]1[C@@H](F)C[C@@H:2]([CH3:4])[BH:3]1
broken C1–C2, B3–C4; formed C1–B3, C2–C4
ΔE = -19.2 kcal/mol

C=C1[C@H](BC)[CH2:3][C@@H:1]1[F:2]>>C=C1C(BC)[CH:3]=[CH:1]1.[FH:2]
broken C1–F2, C3–H4; formed F2–H4
ΔE = +15.3 kcal/mol

CB[C@@H]1C[C@H:2]([F:3])C1=[CH2:1]>>CBC1C[CH:2]=C1[CH2:1][F:3]
broken C2–F3; formed C1–F3
ΔE = +4.3 kcal/mol


COC(=[CH2:1])[CH:2](C)[CH:3](C)[CH3:4]>>CO/C([CH3:1])=[CH:2]/C.C[CH:3]=[CH2:4]
broken C2–C3, C4–H5; formed C1–H5
ΔE = +24.4 kcal/mol

CC(C)C(C)C(=[CH2:1])[O:2][CH3:3]>>CC(C)C(C)C([CH2:1][CH3:3])=[O:2]
broken O2–C3; formed C1–C3
ΔE = -22.4 kcal/mol

CO[C:2](=[CH2:1])[CH:3](C)C(C)C>>CO[C@H:2]1[CH2:1][C@@:3]1(C)C(C)C
broken C3–H4; formed C1–C3, C2–H4
ΔE = +10.9 kcal/mol

CO[C:2](C(C)C(C)[CH3:3])=[CH2:1]>>CO[C@@:2]1([CH3:1])[C@H](C)[C@H](C)[CH2:3]1
broken C3–H4; formed C1–H4, C2–C3
ΔE = +5.3 kcal/mol


C[C@H]1CC[C@:1]([NH2:2])([OH:3])[Si@@H]1CO>>C[C@H]1CC[C:1](=[O:3])[Si@@H]1CO.[NH3:2]
broken C1–N2, O3–H4; formed N2–H4
ΔE = +7.5 kcal/mol

C[C@H]1CC[C@:1]([NH2:2])([OH:3])[Si@@H]1CO>>C[C@H]1CC[C:1](=[NH:2])[Si@@H]1CO.[OH2:3]
broken C1–O3, N2–H4; formed O3–H4
ΔE = +8.7 kcal/mol


CC[BH:1]/C(Cl)=C1\[CH2:2][O:3]1>>CC[B:1]=C(Cl)C([CH3:2])=[O:3]
broken B1–H4, C2–O3; formed C2–H4
ΔE = -16.2 kcal/mol

CC[BH:1]/C(Cl)=[C:2]1\CO1>>CC/[B:1]=C(\Cl)[CH:2]1CO1
broken B1–H3; formed C2–H3
ΔE = +18.0 kcal/mol